Computed reactions, easiest found (gas phase, electronic energies; relative to separate molecules; products apart, ions in contact; closed-shell steps only)

From C=C(OC)C1(C)CCO1
- C=C(C)C(=C)OC.C=O: barrier 60.2 ± 2.0 kcal/mol; energy change +11.4 ± 0.4 kcal/mol
- C=C.C=C(OC)C(C)=O: barrier 70.1 ± 0.4 kcal/mol; energy change +4.6 ± 0.4 kcal/mol
- C=C1OCCC1(C)OC: barrier 91.8 ± 0.4 kcal/mol; energy change -16.5 ± 0.4 kcal/mol

---

From CCC1(S)C(=O)NC=C1F
- CC[C@@]12S[C@]1(O)NC=C2F: barrier 28.5 ± 0.7 kcal/mol; energy change +19.1 ± 0.7 kcal/mol
- C=C.O=C1NCC(F)=C1S: barrier 54.5 ± 0.7 kcal/mol; energy change +19.7 ± 0.7 kcal/mol
- CCC1(S)C(F)=CN=C1O: barrier 55.1 ± 0.7 kcal/mol; energy change +13.1 ± 0.7 kcal/mol
- C=C.Oc1[nH]cc(F)c1S: barrier 58.3 ± 0.7 kcal/mol; energy change +31.8 ± 0.7 kcal/mol
- CC[C@@]12S[C@]1(F)CNC2=O: barrier 60.6 ± 0.7 kcal/mol; energy change -6.4 ± 0.7 kcal/mol
- CC[C@@]1(S)C(=O)N[C][C@H]1F: barrier 63.1 ± 0.7 kcal/mol; energy change +37.1 ± 0.7 kcal/mol

---

From OCOC#CCl
- C=O.O=C=CCl: barrier 24.7 ± 0.4 kcal/mol; energy change -15.4 ± 0.5 kcal/mol
- O=C=C(Cl)CO: barrier 45.0 ± 0.4 kcal/mol; energy change -35.9 ± 0.4 kcal/mol
- C=O.OC#CCl: barrier 47.4 ± 0.4 kcal/mol; energy change +16.3 ± 0.4 kcal/mol

---

From C=C1OSC1=C.CC(CBr)OP
- C=C1[S+]2OC12C.CC(CBr)O[PH-]: barrier 27.1 ± 2.2 kcal/mol; energy change +22.8 ± 2.2 kcal/mol
- C=C1SO[C@@H]1CPO[C@@H](C)CBr: barrier 33.4 ± 0.9 kcal/mol; energy change -25.3 ± 0.8 kcal/mol
- C[C@@H](OP)[C@@H](Br)C[C-]1[S+]2OC12C: barrier 51.2 ± 2.2 kcal/mol; energy change -32.5 ± 0.9 kcal/mol

---

From CCC/C(O)=N\C(C)C
- CCCC(=O)NC(C)C: barrier 34.4 ± 0.6 kcal/mol; energy change -13.7 ± 0.6 kcal/mol

---

From CC1(O)C=C(S)C1
- C=C(S)/C=C(\C)O: barrier 28.6 ± 0.5 kcal/mol; energy change -8.8 ± 0.5 kcal/mol
- C=C(S)/C=C(/C)O: barrier 38.2 ± 0.5 kcal/mol; energy change -12.4 ± 0.5 kcal/mol
- CC1(O)CC(=S)C1: barrier 52.9 ± 0.5 kcal/mol; energy change -5.3 ± 0.5 kcal/mol
- C=C(S)CC(C)=O: barrier 69.3 ± 0.5 kcal/mol; energy change -17.9 ± 0.5 kcal/mol

---

From NC[C@@]1(N)[C@H]([C@@H](N)Cl)[C@H]1O
- Cl.N=C[C@@H]1[C@@H](O)[C@@]1(N)CN: barrier 24.9 ± 0.7 kcal/mol; energy change +17.9 ± 0.7 kcal/mol
- NC[C@](N)(C=O)C[C@@H](N)Cl: barrier 68.1 ± 0.7 kcal/mol; energy change -16.4 ± 0.7 kcal/mol
- N.N/C=C1/[C@H]([C@@H](N)Cl)[C@H]1O: barrier 72.3 ± 0.7 kcal/mol; energy change +26.5 ± 0.7 kcal/mol

---

From C=CC1(Cl)CON=C1C
- C=C=C1CON=C1C.Cl: barrier 52.7 ± 2.1 kcal/mol; energy change +24.5 ± 0.6 kcal/mol
- C/C=C1/C(C)=NOC1Cl: barrier 67.3 ± 2.1 kcal/mol; energy change -9.8 ± 0.6 kcal/mol
- C=C=NOC/C(Cl)=C/C: barrier 67.7 ± 0.6 kcal/mol; energy change +35.2 ± 0.6 kcal/mol
- C=CC1(Cl)CONC1=C: barrier 79.5 ± 0.7 kcal/mol; energy change +17.9 ± 0.6 kcal/mol